Computed reactions, easiest found (electronic energies, gas phase)

reaction, barrier, reaction energy (kJ/mol)
SN=C1CCC1 -> [S-][NH+]=C1CCC1 | 204 ± 2 | 25 ± 2
SN=C1CCC1 -> CCCC#[N+][S-] | 225 ± 2 | -21 ± 2
SN=C1CCC1 -> N#CCCCS | 267 ± 9 | -126 ± 2